Calculated barriers (electronic energies, gas phase; relative to separate molecules; closed-shell steps only; ±0.03 eV)

# C=C1ON(C)C1=C=O.OC1=CCC=C1

| product | barrier (eV) |
|---|---|
| C=C1ON(C)/C1=C(/O)C1CC=CC1=O | -0.04 |
| C=C1O[N+]2(C)C1=C([O-])C1CC=CC12O | 0.32 |
| CN1OC(C)(C2(O)C=CC=C2)C1=C=O | 1.45 |

# C=CCC(C)(/C=N/C)CF

| product | barrier (eV) |
|---|---|
| CN[C@H]1CC=C[C@]1(C)CF | 2.54 |
| C=C(/C=N/C)CF.C=CC | 2.54 |
| CN[C@H]1CC=C[C@@]1(C)CF | 2.54 |
| C/N=C/C(C)=C\F.C=CC | 2.61 |